Lowest calculated barriers found (gas phase, no zero-point energy; relative to separate molecules; products apart, ions in contact; closed-shell steps only; from a machine-learned potential)

Start: CC[C@H]1[C@H](C)S[C@@H](C)N1C
* C=CS[C@@H](C)[C@H](CC)NC, activation energy 69.2 ± 0.7 kcal/mol; reaction energy +21.1 ± 0.7 kcal/mol
* CCC1[C-](C)SC(C)[NH+]1C, activation energy 74.1 ± 0.7 kcal/mol; reaction energy +68.0 ± 0.7 kcal/mol
* C=C[C@H](CC)N(C)[C@H](C)S, activation energy 78.5 ± 0.7 kcal/mol; reaction energy +23.8 ± 0.7 kcal/mol
* C/C=C(\CC)N(C)C(C)S, activation energy 82.5 ± 2.1 kcal/mol; reaction energy +18.1 ± 0.7 kcal/mol
* CC.CC1=CN(C)C(C)S1, activation energy 110.3 ± 0.7 kcal/mol; reaction energy +19.4 ± 0.7 kcal/mol

* * *

Start: C=C1CSC=C(OC)C1
* C=C1CC(C=S)(OC)C1, activation energy 52.1 ± 0.6 kcal/mol; reaction energy +27.1 ± 0.6 kcal/mol

* * *

Start: N/C(O)=C\C(=O)CO
* N=C(O)/C=C(\O)CO, activation energy 11.7 ± 0.6 kcal/mol; reaction energy +7.2 ± 0.6 kcal/mol
* [NH3+]C(=O)/C=C(\[O-])CO, activation energy 41.4 ± 0.6 kcal/mol; reaction energy +12.0 ± 0.6 kcal/mol
* NC(=O)/C=C(\O)CO, activation energy 45.2 ± 0.6 kcal/mol; reaction energy -7.3 ± 0.6 kcal/mol
* N=C=CC(=O)CO.O, activation energy 66.2 ± 0.6 kcal/mol; reaction energy +34.5 ± 0.6 kcal/mol

* * *

Start: CN1C(O)=C1OC#CON
* C/N=C(/[C]O)OC#CON, activation energy 4.2 ± 0.7 kcal/mol; reaction energy -24.9 ± 0.7 kcal/mol

* * *

Start: C=C1C(Cl)NSN1CN
* C=C1C=NSN1CN.Cl, activation energy 27.4 ± 0.6 kcal/mol; reaction energy -0.5 ± 0.6 kcal/mol
* C=N.CC1=NSNC1Cl, activation energy 37.7 ± 0.6 kcal/mol; reaction energy +4.6 ± 0.6 kcal/mol
* C=C([N-]CN)C(Cl)[NH+]=S, activation energy 39.1 ± 2.1 kcal/mol; reaction energy +30.5 ± 2.1 kcal/mol
* C=C(C=N)N(CN)SCl, activation energy 53.8 ± 2.1 kcal/mol; reaction energy -2.7 ± 0.6 kcal/mol

* * *

Start: CO[SiH2]CC(=O)C(C)(O)C=S
* CO[SiH2]CC(=O)C(S)C(C)=O, activation energy 25.2 ± 0.8 kcal/mol; reaction energy -9.3 ± 0.8 kcal/mol
* CO[Si@H]1CC(=O)[C@@](C)(O)CS1, activation energy 33.3 ± 0.8 kcal/mol; reaction energy -44.8 ± 0.8 kcal/mol
* C/C(O)=C/S.CO[SiH2]C=C=O, activation energy 40.1 ± 0.8 kcal/mol; reaction energy +15.2 ± 0.8 kcal/mol
* CO[SiH2]/C=C1\O[C@H](S)[C@]1(C)O, activation energy 56.5 ± 0.8 kcal/mol; reaction energy +19.9 ± 0.8 kcal/mol
* CO[SiH2]/C=C(\O)C(C)(O)C=S, activation energy 62.0 ± 0.8 kcal/mol; reaction energy +8.8 ± 0.8 kcal/mol
* CC(O)=C=S.CO[SiH2]CC=O, activation energy 64.1 ± 2.1 kcal/mol; reaction energy +38.5 ± 0.8 kcal/mol
* C=O.CC(O)(C=S)C(=O)C[SiH3], activation energy 79.6 ± 0.8 kcal/mol; reaction energy +49.1 ± 0.8 kcal/mol

* * *

Start: CCC(C)N=N.S=C1C[C@H]2O[C@@H]12
* CC/C(C)=N/NS[C@H]1C[C@H]2O[C@H]21, activation energy 32.3 ± 0.8 kcal/mol; reaction energy -16.3 ± 0.8 kcal/mol
* CC[C@@H](C)/N=N/[C@@H]1CC(=S)[C@@H]1O, activation energy 46.9 ± 1.0 kcal/mol; reaction energy -43.1 ± 0.8 kcal/mol
* CCC(C)N=[N-].O=CCCC#[S+], activation energy 60.0 ± 2.2 kcal/mol; reaction energy -3.5 ± 2.2 kcal/mol

* * *

Start: CNc1ncoc1Br
* C#[N+]/C(NC)=C(\[O-])Br, activation energy 47.5 ± 0.6 kcal/mol; reaction energy +39.6 ± 0.6 kcal/mol
* C[N-]c1[nH+]coc1Br, activation energy 68.5 ± 0.6 kcal/mol; reaction energy +40.3 ± 0.6 kcal/mol
* C/N=C1\N=COC1Br, activation energy 70.3 ± 0.6 kcal/mol; reaction energy +0.2 ± 0.6 kcal/mol
* C=Nc1ncoc1Br.[H][H], activation energy 103.4 ± 0.6 kcal/mol; reaction energy +31.7 ± 0.6 kcal/mol